Calculated reactions (gas phase, no zero-point energy; relative to separate molecules; products in contact; machine-learned potential)

C/[CH:3]=C1\[CH2:4][CH:5]1Cl.F/[CH:1]=[CH:2]/C1CC1>>C[C@H:3]1/C(=[CH:5]\Cl)[CH2:4][C@@H:2](C2CC2)[C@@H:1]1F
broken C4–C5; formed C1–C3, C2–C4
energy change -62.5 ± 0.8 kcal/mol; barrier 42.4 ± 2.2 kcal/mol

* * *

O=C(CC[O-:1])[CH3:2]>>[O-]C(CC[OH:1])=[CH2:2]
broken C2–H3; formed O1–H3
energy change -11.2 ± 0.2 kcal/mol; barrier 5.7 ± 0.2 kcal/mol

CC(=O)[CH2:2][CH2:1][O-]>>CC([O-])=[CH2:2].O=[CH2:1]
broken C1–C2
energy change +6.4 ± 0.2 kcal/mol; barrier 9.5 ± 0.2 kcal/mol

CC(=O)[CH2:2]C[O-:1]>>C/C([O-])=[CH:2]\C[OH:1]
broken C2–H3; formed O1–H3
energy change -5.4 ± 0.2 kcal/mol; barrier 26.4 ± 0.3 kcal/mol

C[C:2](=O)C[CH2:1][O-]>>C[CH:2]([O-])C[CH:1]=O
broken C1–H3; formed C2–H3
energy change +3.0 ± 0.2 kcal/mol; barrier 27.4 ± 0.3 kcal/mol

C[C:4](=O)[CH2:3][CH2:1][O-:2]>>C[C:4]([O-])=[O:2].[CH2:1]=[CH2:3]
broken C1–O2, C3–C4; formed O2–C4
energy change -20.1 ± 0.2 kcal/mol; barrier 31.2 ± 0.2 kcal/mol

O=[C:2](CC[O-:1])[CH3:3]>>O=[C:2]1CC[O:1]1.[CH3-:3]
broken C2–C3; formed O1–C2
energy change +43.6 ± 0.2 kcal/mol; barrier 49.2 ± 0.2 kcal/mol